Computed reactant, transition state and product (gas phase, electronic energies; machine-learned potential, ±0.6 kcal/mol)

N#CCN1CCCO1 → N#C/C=N\CCCO

16
reactant, positions in Å
C 0.76 -0.82 -1.09
O 0.91 -1.25 0.28
N -0.02 -0.55 1.09
C -1.19 -0.36 0.23
C -0.66 -0.24 -1.21
C 0.59 0.68 1.57
C 0.86 1.74 0.58
N 1.04 2.57 -0.21
H 0.91 -1.70 -1.70
H 1.52 -0.07 -1.33
H -1.82 -1.24 0.34
H -1.75 0.52 0.56
H -0.63 0.79 -1.55
H -1.27 -0.81 -1.89
H -0.07 1.10 2.33
H 1.53 0.41 2.05

16
transition state, 51.8 kcal/mol above the reactant
C 0.95 -1.10 -0.93
O 1.20 -1.05 0.46
N -0.38 -0.37 1.23
C -1.14 -0.31 -0.02
C -0.19 -0.13 -1.21
C 0.29 0.79 1.61
C -0.00 2.04 0.96
N -0.25 3.03 0.40
H 0.69 -2.13 -1.19
H 1.86 -0.82 -1.46
H -1.68 -1.25 -0.11
H -1.85 0.52 0.05
H 0.17 0.89 -1.26
H -0.70 -0.36 -2.15
H 0.47 0.87 2.67
H 1.30 0.13 0.98

16
product, -21.4 kcal/mol relative to the reactant
C 1.10 -1.30 -1.03
O 1.84 -1.46 0.17
N -0.55 -0.07 1.37
C -1.01 -0.22 -0.00
C 0.14 -0.12 -1.01
C -0.49 1.10 1.86
C -0.86 2.31 1.14
N -1.13 3.27 0.55
H 0.54 -2.23 -1.15
H 1.77 -1.20 -1.89
H -1.47 -1.21 -0.08
H -1.76 0.53 -0.25
H 0.69 0.81 -0.85
H -0.31 -0.05 -2.00
H -0.15 1.24 2.88
H 2.35 -0.66 0.32

Bond lengths, start to saddle to product (Å; atoms in order): O2–N3 1.42, 1.89, 3.02; C6–H16 1.09, 1.36, 3.69; O2–H16 2.51, 1.29, 0.96